Lowest calculated barriers found (gas phase, no zero-point energy; products apart, ions in contact)

Reactions of C[C@@H]1[C@H]2[C@H](F)N[C@]21C
1. CC1=NC=CC1C.F; barrier 35.2 ± 2.1 kcal/mol; energy change -23.4 ± 0.6 kcal/mol

* * *

Reactions of C=C(S/C(C)=N\N)C(C)N
1. C=C(S)C(C)N.CC#[N+][NH-]; barrier 54.9 ± 0.7 kcal/mol; energy change 46.3 ± 0.7 kcal/mol
2. C=CC(C)N.CC(=S)N=N; barrier 63.6 ± 0.7 kcal/mol; energy change 31.2 ± 0.7 kcal/mol

* * *

Reactions of [NH2+]=C1CC(F)=C1[O-]
1. N[C]CC(F)=C=O; barrier 30.1 ± 0.6 kcal/mol; energy change 28.4 ± 0.6 kcal/mol
2. NC1C=C(F)C1=O; barrier 58.0 ± 0.5 kcal/mol; energy change -12.5 ± 0.5 kcal/mol
3. NC1=C(C(=O)F)C1; barrier 60.8 ± 0.6 kcal/mol; energy change -12.3 ± 0.5 kcal/mol
4. N=C1C=C(F)C1=O.[H][H]; barrier 64.7 ± 0.5 kcal/mol; energy change 18.1 ± 0.5 kcal/mol
5. C/C(F)=C(/[O-])C#[NH+]; barrier 85.3 ± 0.5 kcal/mol; energy change 18.7 ± 0.5 kcal/mol

* * *

Reactions of CC1=C(O)C(C)CC=N1
1. CC1=NC=C[C@@H](C)[C@H]1O; barrier 43.7 ± 0.6 kcal/mol; energy change 2.9 ± 0.6 kcal/mol
2. CC1=NCCC(C)=C1O; barrier 44.0 ± 0.6 kcal/mol; energy change -1.9 ± 0.6 kcal/mol
3. CC1=NC(C)CC=C1O; barrier 63.1 ± 0.6 kcal/mol; energy change -1.8 ± 0.6 kcal/mol
4. CC1=NC[C@@H]2[C@H](C)[C@]12O; barrier 65.0 ± 0.6 kcal/mol; energy change 11.0 ± 0.6 kcal/mol
5. C[C@@H]1C=CN2[C@H](C)[C@@]12O; barrier 66.2 ± 0.7 kcal/mol; energy change 20.7 ± 0.6 kcal/mol
6. CC1=NCCC(C)C1=O; barrier 66.3 ± 0.6 kcal/mol; energy change -9.8 ± 0.6 kcal/mol
7. C[C@@H]1CC=N[C@@H](C)C1=O; barrier 67.5 ± 0.6 kcal/mol; energy change -6.6 ± 0.6 kcal/mol
8. CC1=N[C@@H]2C[C@]2(C)[C@H]1O; barrier 69.0 ± 0.6 kcal/mol; energy change 10.7 ± 0.6 kcal/mol
9. CCC/C=N\C(C)=C=O; barrier 88.6 ± 0.6 kcal/mol; energy change 22.3 ± 0.6 kcal/mol

* * *

Reactions of CC1=C(C(C)C)C(=O)C1
1. C=C(C)C(=C=O)C(C)C; barrier 30.4 ± 0.4 kcal/mol; energy change 2.4 ± 0.4 kcal/mol
2. CC(C)=C1[C@@]2(C)C[C@]12O; barrier 72.5 ± 0.4 kcal/mol; energy change 45.7 ± 0.4 kcal/mol
3. C=C1CC(O)=C1C(C)C; barrier 87.4 ± 0.4 kcal/mol; energy change 15.2 ± 0.4 kcal/mol
4. CC1=C[C@@H]2O[C@]12C(C)C; barrier 89.3 ± 2.0 kcal/mol; energy change 46.3 ± 0.4 kcal/mol
5. CC1=C(C(C)C)C(O)=C1; barrier 93.3 ± 0.4 kcal/mol; energy change 49.1 ± 0.4 kcal/mol

* * *

Reactions of NCC(O)CC(=O)O
1. C=C(O)O.NCC=O; barrier 46.0 ± 0.6 kcal/mol; energy change 43.6 ± 0.6 kcal/mol
2. O.O=C1CC(O)CN1; barrier 48.8 ± 0.6 kcal/mol; energy change 6.2 ± 0.6 kcal/mol
3. NCC1CC(O)(O)O1; barrier 56.5 ± 0.6 kcal/mol; energy change 24.9 ± 0.6 kcal/mol
4. NC/C=C/C(=O)O.O; barrier 67.0 ± 0.6 kcal/mol; energy change 16.2 ± 0.6 kcal/mol
5. C=C(O)O.N/C=C/O; barrier 75.5 ± 0.6 kcal/mol; energy change 52.8 ± 0.6 kcal/mol
6. NCC(O)C=C=O.O; barrier 76.4 ± 0.6 kcal/mol; energy change 39.4 ± 0.6 kcal/mol
7. N/C=C/CC(=O)O.O; barrier 78.0 ± 0.6 kcal/mol; energy change 13.2 ± 0.6 kcal/mol
8. NCC(O)C=C(O)O; barrier 79.4 ± 0.6 kcal/mol; energy change 26.3 ± 0.6 kcal/mol
9. CN.O=CCC(=O)O; barrier 94.5 ± 0.6 kcal/mol; energy change 22.0 ± 0.6 kcal/mol

* * *

Reactions of C=NOC(=C)COCF
1. C#N.CC(=O)COCF; barrier 24.4 ± 0.7 kcal/mol; energy change -39.0 ± 0.6 kcal/mol
2. FCO/C=C1/CCNO1; barrier 72.4 ± 2.1 kcal/mol; energy change -5.5 ± 0.6 kcal/mol
3. C#CCOCF.CN=O; barrier 75.7 ± 0.6 kcal/mol; energy change 45.1 ± 0.6 kcal/mol

* * *

Reactions of N#CC/C([O-])=C/CCN
1. N#C/C=C(/[O-])CCCN; barrier 54.8 ± 0.6 kcal/mol; energy change -13.6 ± 0.6 kcal/mol
2. C=CC([O-])CC#N.C=N; barrier 65.4 ± 0.6 kcal/mol; energy change 32.0 ± 0.6 kcal/mol
3. N#CC[C@@H]([O-])[C@@H]1CCN1; barrier 96.4 ± 0.6 kcal/mol; energy change 28.3 ± 0.6 kcal/mol
4. C=C/C=C(\[O-])CC#N.N; barrier 96.9 ± 0.6 kcal/mol; energy change 1.2 ± 0.6 kcal/mol